Loss of methanethiol: 4 computed examples (gas phase, electronic energies; products apart; closed-shell steps only; machine-learned potential)

(reaction energy, barrier; kcal/mol)
- CSC(C)(P)N(C)N → CC(=P)N(C)N.CS: +13 ± 1, 40 ± 1
- C=NC(N)(CF)SC → C=NC(=N)CF.CS: +15 ± 1, 47 ± 1
- CC/C(=N/S)C(C)(F)SC → CC/C(N=S)=C(\C)F.CS: +37 ± 2, 50 ± 2
- COC(N)(CS)C/C=C/O → COC(=N)C/C=C/O.CS: +7 ± 1, 86 ± 1